[1,3] hydrogen shift: 15 computed examples (gas phase, no zero-point energy; closed-shell steps only)

reaction energy, barrier in kJ/mol
CC(=O)/C=C/CCO>>C=C(O)/C=C/CCO  40 ± 1  282 ± 1
O=C(/C=C/CCO)CF>>OCCC=C=C(O)CF  103 ± 3  313 ± 3
COC/C=C\C(=O)COC(F)(F)F>>COCC=C=C(O)COC(F)(F)F  100 ± 4  303 ± 4
CC(=N)C1OCC(=N)O1>>CC(=N)C1OC=C(N)O1  61 ± 3  334 ± 3
CSC(NC(=N)N)OB(C)C>>CSC(/N=C(\[NH-])[NH3+])OB(C)C  148 ± 3  227 ± 3
CCNCC(C)=O>>C=C(O)CNCC  40 ± 2  295 ± 2
CC(N=O)SSC(N)=S>>CC(N=O)SSC(=N)S  60 ± 3  179 ± 3
CCC(O)=C=NC>>CCC(=O)/C=N/C  -113 ± 2  179 ± 2
CC(=O)/C=C/C1CCC1>>C=C(O)/C=C/C1CCC1  44 ± 2  284 ± 2
CC(=O)NC(O)(C#N)CC(=O)O>>C/C(O)=N\C(O)(C#N)CC(=O)O  64 ± 4  213 ± 4
C/C=C/C(=O)CB(O)O>>CC=C=C(O)CB(O)O  118 ± 3  308 ± 3
CC(=O)CC(O)C#N>>C=C(O)CC(O)C#N  49 ± 2  303 ± 2
CC(=O)/C=C/C1CO1>>C=C(O)/C=C/C1CO1  42 ± 1  284 ± 1
C=CC(=O)CC(C)C>>C=C=C(O)CC(C)C  105 ± 1  299 ± 1
CC(=O)/C=C\S>>CC(O)=C=CS  120 ± 2  295 ± 2